Lowest calculated barriers found (gas phase, electronic energies; relative to separate molecules)

CCCSCF.O=C1C2NP12
1. CCCS[C@H](F)P1N[C@H]1C=O; barrier 39.6 ± 2.1 kcal/mol; energy change -32.8 ± 0.8 kcal/mol